Isomers, calculated energies in kcal/mol (electronic energies, gas phase; best shapes found; machine-learned potential, ±0.5 kcal/mol)

isomer,energy
N#C/C=C(/N)C=O,0.0
N#CCC(=N)C=O,5.2
N=C1C=C(N)C1=O,15.9
N#C/C=C1/NC1O,37.7
N#C[C@H]1C(=N)[C@@H]1O,40.7

---

isomer,energy
CC(C)/C(CF)=N/N,0.0
CC(C)=C(CF)NN,10.5
CC(C)/C(CF)=[NH+]/[NH-],23.5

---

isomer,energy
C/C=C1\CCCC1=S,0.0
C=CC1=C(S)CCC1,3.1
C=CC/C(C=S)=C\C,20.5
C=CCC(=C=S)CC,27.1

---

isomer,energy
C=C/C=C(/C)C(C)CC,0.0
C=C/C=C(\C)C(C)CC,1.0
CC[C@H](C)[C@]1(C)C=CC1,12.1